Computed reactions, easiest found (gas phase, electronic energies; products apart; closed-shell steps only)

product, reaction energy, barrier (kJ/mol)

Start: CS/C=C\CCCl
C=C/C=C\SC.Cl	63 ± 2	250 ± 2  (loss of hydrogen chloride)
CC(C=S)CCCl	-10 ± 2	291 ± 9  ([1,3] shift of a group)
C.S=C/C=C\CCl	72 ± 2	302 ± 2  (loss of methane)
Start: CSN(N)C(C)=N
C/C(N)=N/N.C=S	50 ± 2	200 ± 2
C=S.CC(=N)NN	69 ± 2	257 ± 2
C=C(N)N(N)SC	48 ± 2	286 ± 2  ([1,3] hydrogen shift)